Isomers by computed energy, eV (gas phase, no zero-point energy; best shapes found; ±0.017 eV)

C[C@@]12C/C(=C\O)C[C@@H]1C2=O < C=C(C=O)CC1C(C)=C1O < C=C1C[C@H]2C(C)=C2O[C@H]1O < C=C1CC=C(C)[C]OC1O
0.00, 1.21, 1.55, 1.81